[1,5] hydrogen shift: 10 computed examples (gas phase, electronic energies; closed-shell steps only; from a machine-learned potential)

(reaction energy, barrier; kcal/mol)
CCC(C)(C=N)N([SiH3])S → CCC(C)(C=[NH2+])N([SiH3])[S-]: 14.8 ± 0.7, 16.7 ± 0.6
C/C=C(C)/C=C(\N)C(C)O → CC/C(C)=C\C(=N)C(C)O: -3.4 ± 0.7, 28.3 ± 0.7
C=C(O)C/C(N)=C(/Cl)C(C)=N → C=C([O-])CC(=[NH2+])C(Cl)C(C)=N: 38.1 ± 0.8, 39.5 ± 0.8
C=C(C)/C=N/C(C)=N\O → C=C(C)C/N=C(/C)N=O: 25.9 ± 2.1, 45.5 ± 0.6
O=C=C=C1CC=C1N=S → O=C=C=C1C=C/C1=N/S: -14.8 ± 2.1, 55.2 ± 2.1
C=C1C[C@@](C)(CC)[C@H](C)N=N1 → CCC1(C)CC(C)=NN=C1C: -14.5 ± 0.8, 57.5 ± 0.8
C=C=CC1(N)OCCN1N → C#C[CH-]C1([NH3+])OCCN1N: 50.4 ± 0.7, 63.7 ± 0.8
CC/C=C(/C)C#N → C/C=C/C(C)=C=N: 25.1 ± 0.5, 64.2 ± 0.5
CC1=C(C)C(C)(Br)SN=C1 → C=C1C(C)=CNSC1(C)Br: 8.0 ± 0.7, 69.3 ± 0.7
C=C1N=C[C@@H](F)[C@]1(F)CC → CCC1(F)C(F)=CN=C1C: 0.5 ± 0.7, 73.9 ± 0.7